Calculated reactions (gas phase, no zero-point energy; reactants and products apart; ±0.7 kcal/mol)

C=N[CH:1](/C(C)=[CH:4]/C)[O:2][CH3:3] → C=N/[CH:1]=C(/C)[CH2:4]C.[O:2]=[CH2:3] (loss of formaldehyde): broken C1-O2, C3-H5; formed C4-H5; reaction energy 9 kcal/mol, Ea = 48 kcal/mol

---

CC1([CH:1]=[NH:2])C=N1.O[C@H]1[C@@H]2[C@H]1[C@H]2[OH:3] → C[C@]1([C@H:1]([NH2:2])[O:3][C@H]2[C@@H]3[C@H](O)[C@@H]32)C=N1 (addition): broken O3-H4; formed C1-O3, N2-H4; reaction energy -14 kcal/mol, Ea = 35 kcal/mol